Computed reactions, easiest found (gas phase, no zero-point energy; relative to separate molecules)

reaction, barrier, reaction energy (kJ/mol)
C=C/C=C\C(=O)O.Oc1ccccc1 -> O=C(O)/C=C\[C@H]1C[C@@H]2C=C[C@@]1(O)C=C2 | 128 ± 3 | 17 ± 2
C=C/C=C\Br.Oc1ccccc1 -> O[C@@]12C=C[C@@H](C=C1)[C@H](/C=C\Br)C2 | 146 ± 4 | 28 ± 4
C=C/C=C\Br.Oc1ccccc1 -> C[C@H](/C=C\Br)[C@H]1C=CC=CC1=O | 158 ± 4 | -11 ± 4
C=C/C=C\Br.Oc1ccccc1 -> C=C[C@H]1[C@@H](Br)[C@@H]2C=C[C@H]1C(O)=C2 | 160 ± 4 | 19 ± 4
C=C/C=C\Br.Oc1ccccc1 -> C=C[C@H]1[C@@H]2C=C[C@@H](C(O)=C2)[C@H]1Br | 161 ± 4 | 21 ± 4
C=C/C=C\Br.Oc1ccccc1 -> C=CCC(Br)Oc1ccccc1 | 256 ± 4 | -59 ± 4
C=C/C=C\Br.Oc1ccccc1 -> OC1=CC=CC(CC=C=CBr)C1 | 263 ± 4 | 99 ± 4
C=CC=C.Oc1ccccc1 -> C=C[C@H](C)[C@@H]1C=CC=CC1=O | 143 ± 2 | -11 ± 2
C=CC=C.Oc1ccccc1 -> C=C[C@H]1C[C@H]2C=C[C@@H]1C=C2O | 155 ± 2 | 21 ± 2
C=CC=C.Oc1ccccc1 -> OC1=CC=C[C@H]2CC=CC[C@@H]12 | 157 ± 2 | -39 ± 2
C=CC=C.Oc1ccccc1 -> C=CCCC1C=CC=CC1=O | 160 ± 2 | -8 ± 2
C=CC=C.Oc1ccccc1 -> O[C@]12C=CC=C[C@H]1CC=CC2 | 165 ± 3 | -33 ± 2
C=CC=C.Oc1ccccc1 -> C=CC(C)Oc1ccccc1 | 213 ± 2 | -57 ± 2
C=CC=C.Oc1ccccc1 -> C=CCCOc1ccccc1 | 228 ± 2 | -48 ± 2
C=CC=C.Oc1ccccc1 -> C=C/C=C/[C@@H]1C=C[C@@H](O)C=C1 | 251 ± 2 | 56 ± 2
C=CC=C.Oc1ccccc1 -> C=C/C=C/C1(O)C=CCC=C1 | 254 ± 2 | 47 ± 2
C=CC=C.Oc1ccccc1 -> C/C=C/COc1ccccc1 | 267 ± 2 | -53 ± 2
C=CC=C.Oc1ccccc1 -> C=C=CC[C@H]1C=CC=C[C@@H]1O | 279 ± 2 | 115 ± 2
C=CC=C.Oc1ccccc1 -> C=CC(=C)C1C=CCC(O)=C1 | 291 ± 2 | 38 ± 2
C=C/C=C/B(O)O.Oc1ccccc1 -> OB(O)[C@H]1C=CC[C@@H]2C=CC(O)=C[C@@H]21 | 156 ± 4 | -14 ± 4
C=C/C=C/B(O)O.Oc1ccccc1 -> OB(O)[C@H]1C=CC[C@@]2(O)C=CC=C[C@@H]12 | 176 ± 4 | -15 ± 4
C#CC/C=C/C=C.Oc1ccccc1 -> C#CC[C@H]1[C@H](C=C)[C@H]2C=C[C@@H]1C(O)=C2 | 154 ± 2 | 17 ± 2
C#CC/C=C/C=C.Oc1ccccc1 -> C#CC[C@H]1C=CC[C@@H]2C(O)=CC=C[C@H]12 | 166 ± 3 | -40 ± 2
C#CC/C=C/C=C.Oc1ccccc1 -> C=C/C=C/C/C=C/C1C=CC=CC1=O | 174 ± 2 | -72 ± 2
C=C/C=C/C1CC1.C=P -> C1=CC(C2CC2)PCC1 | 48 ± 3 | -182 ± 3
C=C/C=C/C1CC1.C=P -> C(=C\C1CCP1)/C1CC1 | 96 ± 9 | -111 ± 3
C=C/C=C/C1CC1.C=P -> CPCC=C=CC1CC1 | 109 ± 3 | -61 ± 3
C=C/C=C/C1CC1.C=P -> C=C=CC(PC)C1CC1 | 118 ± 3 | -53 ± 3
C=C/C=C/C1CC1.C=P -> C=PC(/C=C\C)C1CC1 | 131 ± 3 | -93 ± 3
C=C/C=C/S(C)(=O)=O.C=P -> C=PCC/C=C/S(C)(=O)=O | 108 ± 3 | -101 ± 3
C=C/C=C/S(C)(=O)=O.C=P -> C=CC1C=S(C)(=O)OCP1 | 174 ± 3 | 62 ± 3
C=C/C=C/S(C)(=O)=O.C=P -> C=CCC=S(C)(=O)OP=C | 212 ± 4 | 51 ± 3
C=C/C=C/S(C)(=O)=O.C=P -> C=CC=C=S(C)(=O)OCP | 255 ± 3 | 175 ± 3
C=C/C=C/N(C)C.C=P -> CN(C)C1C=CCCP1 | 47 ± 3 | -160 ± 3
C=C/C=C/N(C)C.C=P -> C=PC/C=C\CN(C)C | 100 ± 3 | -74 ± 3
C=C/C=C/N(C)C.C=P -> CPCC=C=CN(C)C | 130 ± 3 | -51 ± 3
C=C/C=C/N(C)C.C=P -> C=PC(C)/C=C/N(C)C | 148 ± 3 | -97 ± 3
C=C/C=C/N(C)C.C=P -> C=CC(CN(C)C)P=C | 153 ± 3 | -72 ± 3
C=C/C=C/N(C)C.C=P -> CP/C=C/C=C/N(C)C | 184 ± 9 | -132 ± 3
C=C/C=C/C(C)=O.C=P -> CC(=O)C1C=CCCP1 | 29 ± 3 | -178 ± 3
C=C/C=C\C1CO1.C=P -> C1=C[C@H]([C@@H]2CO2)PCC1 | 55 ± 3 | -197 ± 3
C=C/C=C\C1CO1.C=P -> C=C=C[C@H](PC)[C@H]1CO1 | 123 ± 3 | -66 ± 3
C=C/C=C/C(=O)O.C=P -> O=C(O)C1C=CCCP1 | 33 ± 3 | -178 ± 3
C=C/C=C/C(=O)O.C=P -> C=C/C=C/C(=O)OPC | 64 ± 3 | -139 ± 3
C=C/C=C/C(=O)O.C=P -> C=CC1C=C(O)OPC1 | 79 ± 3 | -99 ± 3
C=C/C=C/C(=O)O.C=P -> C=CC1C=C(O)OCP1 | 89 ± 3 | -28 ± 3
C=C/C=C/C(=O)O.C=P -> CPCC=C=CC(=O)O | 123 ± 3 | -62 ± 3
C=C/C=C/C(=O)O.C=P -> C=C=CC(PC)C(=O)O | 128 ± 3 | -54 ± 3
C=C/C=C\CC#N.C=P -> N#CCC1C=CCPC1 | 54 ± 3 | -202 ± 3
C=C/C=C\CC#N.C=P -> C=C=CC(CC#N)PC | 100 ± 3 | -70 ± 3
C=C/C=C\CC#N.C=P -> C=C/C=C\C=C=NPC | 117 ± 3 | -58 ± 3
C=C/C=C\CC#N.C=P -> C=C/C=C\C=C=NCP | 158 ± 3 | 7 ± 3